Computed reactions and barriers (gas phase, electronic energies; reactants and products apart; machine-learned potential)

CS[C@@]1(C)CP[O:1][C@:2]1(N)[CH3:3]>>CSC(C)(CP[OH:1])[C:2](N)=[CH2:3]
broken O1–C2, C3–H4; formed O1–H4
energy change 61 ± 3 kJ/mol, activation energy 173 ± 3 kJ/mol

CS[C@@]1(C)C[PH:1]O[C@:2]1(N)[CH3:3]>>CSC1(C)C[P-:1]O[C:2]1=[NH2+].[CH4:3]
broken P1–H4, C2–C3; formed C3–H4
energy change 182 ± 3 kJ/mol, activation energy 306 ± 3 kJ/mol

CS[C@]1(C)[C@](C)(N)[O:3][PH:2][CH2:1]1>>CS[C@](C)([C@](C)(N)[OH:3])[CH:1]=[PH:2]
broken C1–H4, P2–O3; formed O3–H4
energy change 121 ± 3 kJ/mol, activation energy 337 ± 3 kJ/mol

CS[C@]1(C)CPO[C@:1]1([CH3:2])[NH2:3]>>CSC1(C)CPO[C:1]1=[NH:3].[CH4:2]
broken C1–C2, N3–H4; formed C2–H4
energy change 38 ± 3 kJ/mol, activation energy 383 ± 9 kJ/mol

CS[C@@:1]1(C)CPO[C@@:2]1(C)[NH2:3]>>CS[CH:1](C)CPO[C:2](C)=[NH:3]
broken C1–C2, N3–H4; formed C1–H4
energy change 33 ± 3 kJ/mol, activation energy 393 ± 3 kJ/mol


C1=C([N:2]=[NH:1])NC1.NN[C:4]1=C([CH3:3])C1>>NN[C:4]1([NH:1][NH:2]C2=CCN2)CC1=[CH2:3]
broken C3–H5; formed N1–C4, N2–H5
energy change -115 ± 4 kJ/mol, activation energy 146 ± 4 kJ/mol